Computed reactions and barriers (electronic energies, gas phase; products apart)

O=C=N[C:1]#C[O:2][CH2:3][SH:4] → O=C=N[CH:1]=C=[O:2].[CH2:3]=[S:4] (fragmentation): broken O2-C3, S4-H5; formed C1-H5; barrier 26 ± 1 kcal/mol, energy change -12 ± 1 kcal/mol

O=C=N[C:1]#[C:2]OC[SH:3] → O=C=N[C:1]1=[CH:2]OC[S:3]1 (rearrangement): broken S3-H4; formed C1-S3, C2-H4; barrier 45 ± 2 kcal/mol, energy change -45 ± 1 kcal/mol

O=C=NC#C[O:1][CH2:2][SH:3] → O=C=NC#C[OH:1].[CH2:2]=[S:3] (fragmentation): broken O1-C2, S3-H4; formed O1-H4; barrier 50 ± 1 kcal/mol, energy change 18 ± 1 kcal/mol